Calculated reaction energies (gas phase, no zero-point energy; reactants and products apart; closed-shell steps only; machine-learned potential, ±0.6 kcal/mol)

reaction, reaction energy (kcal/mol)
C=CC=C.O=C=CCCl -> ClC/C=C1\CC=CCO1 | -25.1
C=CC=C.O=C=CCCl -> C=CC(C)C(=O)/C=C\Cl | -24.1
C=CC=C.O=C=CCCl -> C=CC(C)C(=O)/C=C/Cl | -27.4
C=CC=C.O=C=CCCl -> C=CC(C)OC#CCCl | 16.0
CCN(C)N1CC1F -> C=C(F)NN(C)CC | -13.3
CCN(C)N1CC1F -> CCN(C)/N=C/CF | -18.0
CCN(C)N1CC1F -> CCN(C)N/C=C/F | -6.8
CCN(C)N1CC1F -> C=NCC.FC1CN1 | -1.5